Easiest reactions found, calculated (electronic energies, gas phase; relative to the pair in contact; products in contact; machine-learned potential, ±0.03 eV)

Reactions of C=C[O-].CSC(=O)CN(C)C

| product | barrier (eV) | reaction energy (eV) | kind |
|---|---|---|---|
| C=CO.CS/C([O-])=C/N(C)C | 0.24 | -0.04 | hydrogen transfer between molecules |
| C=COC.CN(C)CC(=O)[S-] | 2.47 | -0.46 | substitution at carbon |